Easiest reactions found, calculated (electronic energies, gas phase; reactants and products apart; closed-shell steps only)

CS[C@H]1CC[C@@H](O)O1

| product | barrier (kJ/mol) | reaction energy (kJ/mol) |
|---|---|---|
| CSC(O)CCC=O | 187 ± 2 | 26 ± 2 |
| CS.OC1CC=CO1 | 277 ± 2 | 102 ± 2 |
| CS/C=C/CC(O)O | 325 ± 2 | 42 ± 2 |
| CSC(O)C/C=C\O | 360 ± 2 | 70 ± 2 |
| CCC(OC=O)SC | 375 ± 2 | -12 ± 2 |

CN1OCC1(C)CN

| product | barrier (kJ/mol) | reaction energy (kJ/mol) |
|---|---|---|
| C/N=C(\C)CN.C=O | 160 ± 9 | -104 ± 2 |
| C/N=C(/C)CN.C=O | 163 ± 9 | -91 ± 2 |
| C=N.CC1CON1C | 438 ± 2 | 100 ± 2 |

C=N/C(=C\C)C1(C)CO1

| product | barrier (kJ/mol) | reaction energy (kJ/mol) |
|---|---|---|
| C=C/C(=N\C)C1(C)CO1 | 155 ± 3 | 3 ± 3 |
| C[C@H]1CN=C1[C@]1(C)CO1 | 172 ± 3 | 0 ± 3 |
| C=N/C(=C\C)C(=C)CO | 241 ± 3 | -38 ± 3 |
| C=N/C(CC)=C(\C)C=O | 265 ± 9 | -98 ± 3 |

C#CC1(S)CCCC1=C

| product | barrier (kJ/mol) | reaction energy (kJ/mol) |
|---|---|---|
| C#C[C@]12CCC[C@@]1(C)S2 | 196 ± 3 | -47 ± 3 |
| C=C1CCCC12SC2=C | 255 ± 3 | -55 ± 3 |
| C#CCCCC(S)=C=C | 272 ± 3 | 107 ± 3 |
| SC1=C2CCCC2=CC1 | 318 ± 3 | -146 ± 3 |

CCC1=CN1N.FC(S)Br

| product | barrier (kJ/mol) | reaction energy (kJ/mol) |
|---|---|---|
| CC[C@]1(S[C@H](F)Br)CN1N | 84 ± 3 | -236 ± 3 |

C[C@]1([C@@H](O)F)CCCN=C1Br

| product | barrier (kJ/mol) | reaction energy (kJ/mol) |
|---|---|---|
| CC1(C=O)CCCN=C1Br.F | 191 ± 3 | 53 ± 3 |

C=C(C)C1=CCNOC1

| product | barrier (kJ/mol) | reaction energy (kJ/mol) |
|---|---|---|
| C=C(C)/C(=C/C=N)CO | 266 ± 9 | -118 ± 3 |

OCC1CC[C+]1[SiH3]

| product | barrier (kJ/mol) | reaction energy (kJ/mol) |
|---|---|---|
| C1C[C@H]2[SiH2][OH+]C[C@@H]12 | 26 ± 2 | -253 ± 2 |
| [OH+]=CC1([SiH3])CCC1 | 46 ± 2 | -124 ± 2 |